Computed reactions, easiest found (electronic energies, gas phase; reactants and products apart; closed-shell steps only; machine-learned potential)

# C/C=C/c1ccc(C#N)cc1.F

| product | reaction energy (kcal/mol) | barrier (kcal/mol) |
|---|---|---|
| CC(F)Cc1ccc(C#N)cc1 | -12.4 ± 0.8 | 46.4 ± 0.8 |
| CCC(F)c1ccc(C#N)cc1 | -10.5 ± 0.8 | 50.5 ± 0.8 |
| CC/C=C1/C=CC(C#N)=CC1F | 21.1 ± 0.8 | 61.6 ± 0.9 |
| C/C=C/C1(F)C=CC(C#N)=CC1 | 23.3 ± 0.8 | 62.8 ± 0.8 |

# C=CC=C.C=[N+](C)[O-]

| product | reaction energy (kcal/mol) | barrier (kcal/mol) |
|---|---|---|
| C=CC1CCN(C)O1 | -28.1 ± 0.6 | 12.4 ± 0.6 |
| C=CC1CON(C)C1 | -27.1 ± 0.6 | 14.7 ± 0.6 |
| C=CC(=C)CN(C)O | -20.9 ± 0.6 | 39.7 ± 0.6 |

# C1NC2=C1N=NN2.C[Si@]12C[C@H]1SS2

| product | reaction energy (kcal/mol) | barrier (kcal/mol) |
|---|---|---|
| C=[NH+]c1[nH]nnc1S[C@@H]1C[Si@]1(C)[S-] | -30.2 ± 0.9 | 33.6 ± 0.9 |
| C[Si@]12C[C@@]1([C@]13NCC1=NNN3)SS2 | -5.6 ± 0.9 | 54.6 ± 1.1 |

# C#[N+][O-].C/C=C/C(=O)OC

| product | reaction energy (kcal/mol) | barrier (kcal/mol) |
|---|---|---|
| COC(=O)[C@H]1C=NO[C@@H]1C | -43.0 ± 0.7 | 11.9 ± 0.7 |
| CO/C(O)=C/C(C)C#[N+][O-] | 3.2 ± 0.7 | 29.3 ± 0.7 |
| COC1=CC(C)ON=CO1 | -2.7 ± 0.7 | 34.4 ± 0.7 |
| C/C=C/C(=O)O/N=C\OC | -20.4 ± 0.7 | 39.2 ± 0.7 |
| C=NO/C(=C\C)C(=O)OC | -20.5 ± 0.7 | 48.7 ± 0.7 |

# C/C(=C\CC(=O)O)Oc1ccccc1

| product | reaction energy (kcal/mol) | barrier (kcal/mol) |
|---|---|---|
| C/C=C(\C)Oc1ccccc1.O=C=O | -5.3 ± 0.6 | 75.9 ± 0.6 |

# C/C=C\c1ccc(C)cc1.F

| product | reaction energy (kcal/mol) | barrier (kcal/mol) |
|---|---|---|
| Cc1ccc(CC(C)F)cc1 | -14.9 ± 0.8 | 45.6 ± 0.8 |
| CC1=CC/C(=C/C(C)F)C=C1 | 17.7 ± 0.8 | 73.5 ± 0.9 |

# C=C/C=C\C.CBC

| product | reaction energy (kcal/mol) | barrier (kcal/mol) |
|---|---|---|
| C=CC(CC)B(C)C | -28.4 ± 0.6 | 2.3 ± 0.6 |
| C/C=C\CCB(C)C | -29.1 ± 0.6 | 3.3 ± 0.6 |
| C=CCC(C)B(C)C | -27.3 ± 0.6 | 5.1 ± 0.6 |
| CBCC(C)/C=C\C | -18.2 ± 0.6 | 23.4 ± 0.6 |
| CBC(/C=C\C)CC | -19.1 ± 0.6 | 24.3 ± 0.6 |
| C/C=C/C(C)B(C)C | -30.4 ± 0.6 | 46.8 ± 0.6 |

# C/C=C/c1ccncc1

| product | reaction energy (kcal/mol) | barrier (kcal/mol) |
|---|---|---|
| C[C@H]1C=C2C=CN=C[C@@H]21 | 45.7 ± 0.6 | 61.9 ± 0.6 |

# C=C/C=C/P(C)C.CCO

| product | reaction energy (kcal/mol) | barrier (kcal/mol) |
|---|---|---|
| C/C=C\[C@H]([C@@H](C)O)P(C)C | -21.7 ± 0.7 | 47.5 ± 2.1 |
| C/C=C\C(CCO)P(C)C | -19.0 ± 0.7 | 58.5 ± 2.1 |

# C=C/C=C/C=C.C=[N+](C)[O-]

| product | reaction energy (kcal/mol) | barrier (kcal/mol) |
|---|---|---|
| C=C[C@H]1CN(C)O[C@@H]1C=C | -22.8 ± 0.7 | 16.4 ± 0.7 |

# CC(=O)O/C=C(\C)N

| product | reaction energy (kcal/mol) | barrier (kcal/mol) |
|---|---|---|
| CC(=N)COC(C)=O | -4.5 ± 0.6 | 61.6 ± 0.6 |
| C=C=O.CC(N)C=O | 32.2 ± 0.6 | 70.6 ± 0.6 |
| C=C(O)O/C=C(\C)N | 25.8 ± 0.6 | 74.1 ± 0.6 |
| C/C(N)=C\O.C=C=O | 39.9 ± 0.6 | 76.2 ± 0.6 |

# COC/C(C)=C/C(C)=O

| product | reaction energy (kcal/mol) | barrier (kcal/mol) |
|---|---|---|
| C=C(C)CC(C)=O.C=O | 9.7 ± 0.4 | 53.4 ± 0.4 |
| CO/C=C(C)\C=C(\C)O | 2.3 ± 0.4 | 61.5 ± 0.4 |
| C=C(O)/C=C(\C)COC | 11.5 ± 0.4 | 67.5 ± 0.4 |
| COCC(C)=C=C(C)O | 24.4 ± 0.4 | 69.8 ± 0.4 |
| C.C=C(C=C=O)COC | 23.4 ± 0.4 | 82.8 ± 0.4 |
| C=C(COC)[C@H]1O[C@@H]1C | 26.2 ± 0.4 | 84.7 ± 0.4 |